Addition: 15 computed examples (electronic energies, gas phase; relative to separate molecules; closed-shell steps only; machine-learned potential)

reaction energy, barrier in kcal/mol
C=C=CC(=O)Cl.CC1=C[C@H]2N[C@@H]12>>C=C=C[C@@H](Cl)O[C@@H]1C(=C)[C@@H]2N[C@@H]21  -9.9 ± 0.8  45.9 ± 0.8
BrC1=NS1.OC1CC=NO1>>O[C@H]1C=CN([C@]2(Br)NS2)O1  -13.2 ± 0.7  39.7 ± 0.7
Nc1conn1.OC(O)S>>NC1=NN(SC(O)O)OC1  13.8 ± 0.7  45.2 ± 0.7
CC(=C=S)N=O.NN1CC1(O)Br>>C/C(N=O)=C(/S)OC1(Br)CN1N  -15.6 ± 0.8  30.6 ± 0.8
C#C/C=C/CC.OC(P)CBr>>C=C=C[C@H](CC)P[C@H](O)CBr  -24.5 ± 0.8  38.5 ± 2.1
C/C=N/C(N)=S.C=CC(F)Br>>C=C[C@](F)(Br)[C@H](C)/N=C(/N)S  -13.3 ± 0.8  44.8 ± 0.8
CCOC(=O)P.O=CSNNP>>CCOC(P)OPNNSC=O  -10.4 ± 0.8  50.9 ± 0.8
C1=C[C@H]2N[C@H]2C1.OC/N=C/S>>OC/N=C/S[C@@H]1C[C@H]2N[C@H]2C1  -25.0 ± 0.8  52.6 ± 0.8
C/C=N/C(=O)O.CC(P)ONN>>C[C@@H](N=C(O)O)N(N)O[C@H](C)P  -12.1 ± 0.8  6.4 ± 0.8
CC(N)(Cl)Br.O=C=NCBO>>NC(Cl)(Br)C/C(O)=N\CBO  -0.8 ± 0.8  82.6 ± 0.8
COC(=O)S.NSC1C=N1>>CO[C@](O)(S)NS[C@H]1C=N1  5.8 ± 0.7  46.7 ± 0.7
CC(Br)OC=S.O=C1C=NC1>>C[C@H](Br)O[C@H](S)[C@H]1N=CC1=O  -13.6 ± 0.8  35.4 ± 0.8
CC/C(O)=N\O.N#CC(O)CF>>CC[C@](O)(N=O)/N=C/[C@H](O)CF  8.1 ± 0.8  47.5 ± 0.8
Br[BH-]1C=[O+]CC1.CO[SiH3]>>CO[SiH2][O+]1CC[BH-](Br)C1  -32.4 ± 0.6  11.3 ± 0.7
CC(N)(N)CO.[NH2+]=C1[BH-]=CCC1>>CC(N)(CO)N[BH-]1CCCC1=[NH2+]  -31.1 ± 0.8  41.5 ± 0.9